Calculated relative energies of isomers, kcal/mol (gas phase, no zero-point energy; best shapes found; machine-learned potential, ±0.6 kcal/mol)

O=C(CCCl)SCc1ccco1  0.0
O=C(CCCl)S/C=C1/C=CCO1  13.0
O=C(CCCl)S/C=C1\C=CCO1  14.4
O/C(=C\CCl)SCc1ccco1  17.6
O=C(CCCl)SC=C=C/C=C\O  36.3

---

CNCC(C)CC(=N)N  0.0
CNCC(C)C=C(N)N  8.2
CNCC(C)/C=C(\[NH-])[NH3+]  52.1

---

OC(O)C1=CC=CNC1  0.0
C=CNC/C(C=O)=C\O  8.8
O/C=C1\CNC=CC1O  9.3
O[C@@H]1[C@@H]2CNC=C[C@]12O  17.3
OC[C@@]12CN=C[C@@H]1[C@@H]2O  18.3
C=C1[C@@H](O)[C@@H](C=N)[C@H]1O  24.8
[O-]C1CC=[NH+]C/C1=C\O  54.8

---

CC(=O)CSC(=O)CO  0.0
C/C(O)=C\SC(=O)CO  9.4
C=C(O)CSC(=O)CO  11.7
CC(=O)COC(=S)CO  13.1
C=C1CSC(O)(CO)O1  14.3
CC(=O)CS/C(O)=C\O  15.3
CC(=O)CSC1(O)CO1  25.2